Computed reactions, easiest found (electronic energies, gas phase; closed-shell steps only)

O=C1CCSC[C@H]2CCC[C@@H]12
- C=CC(=O)[C@@H]1CCC[C@@H]1CS: barrier 75 ± 2 kcal/mol   energy change 20 ± 1 kcal/mol
- C=C1CCCC1C(=O)CCS: barrier 80 ± 2 kcal/mol   energy change 17 ± 1 kcal/mol
- O=C1CCCC/C=C/SCC1: barrier 89 ± 2 kcal/mol   energy change 18 ± 1 kcal/mol
- CCSCC1CCCC1=C=O: barrier 90 ± 1 kcal/mol   energy change 25 ± 1 kcal/mol
- C=CSC[C@H]1CCC[C@H]1C=O: barrier 91 ± 1 kcal/mol   energy change 26 ± 1 kcal/mol


CC1=C=C(O)OCC([SiH3])O1
- CC1=CC(=O)OCC([SiH3])O1: barrier 22 ± 1 kcal/mol   energy change -45 ± 1 kcal/mol  ([1,3] hydrogen shift)
- C=C([SiH3])O/C(C)=C/C(=O)O: barrier 44 ± 1 kcal/mol   energy change -43 ± 1 kcal/mol
- CC(=C=C=O)OC([SiH3])CO: barrier 46 ± 1 kcal/mol   energy change -10 ± 1 kcal/mol
- CC#CC(O)OCC(=O)[SiH3]: barrier 49 ± 1 kcal/mol   energy change 0 ± 1 kcal/mol
- CC1=C[C@]2(O)OC[C@H](O1)[SiH2]2: barrier 52 ± 1 kcal/mol   energy change -31 ± 1 kcal/mol
- C[C@H](C#CO)O[C@H]([SiH3])C=O: barrier 59 ± 1 kcal/mol   energy change 12 ± 1 kcal/mol